Lowest calculated barriers found (gas phase, no zero-point energy; products apart; closed-shell steps only)

C=CC(=C)C(C)/N=C/C

| product | barrier (kcal/mol) | reaction energy (kcal/mol) |
|---|---|---|
| C=C/C(C)=C\C.CC#N | 45.2 ± 0.6 | -2.5 ± 0.6 |
| C=C/C(C)=C/C.CC#N | 45.3 ± 0.6 | -3.0 ± 0.6 |
| C=C=CCC(C)/N=C/C | 55.6 ± 0.6 | 13.2 ± 0.6 |
| C=C=C1C[C@H](C)N[C@H]1C | 72.7 ± 0.6 | 2.6 ± 0.6 |

---

COC[C@](C)(S)[C@@H](C)N

| product | barrier (kcal/mol) | reaction energy (kcal/mol) |
|---|---|---|
| COC/C(C)=C(/C)N.S | 67.7 ± 0.7 | 15.1 ± 0.6 |
| CO[C@](C)(CS)[C@@H](C)N | 73.5 ± 0.6 | 0.8 ± 0.6 |
| CCN.COCC(C)=S | 75.3 ± 0.7 | 22.5 ± 0.6 |
| C=CN.COCC(C)S | 91.7 ± 2.1 | 21.2 ± 0.6 |
| CC=N.COCC(C)S | 100.2 ± 0.6 | 18.2 ± 0.6 |
| CC(=S)C(C)N.COC | 105.1 ± 0.6 | 20.5 ± 0.6 |